Computed reactions and barriers (gas phase, electronic energies; reactants and products apart; machine-learned potential)

C=C(C)[C:2]#[CH:1].[OH2:3]>>C=C(C)[C:2](=[CH2:1])[OH:3]
broken O3-H4; formed C1-H4, C2-O3
barrier 51.7 ± 0.2 kcal/mol, reaction energy -30.7 ± 0.2 kcal/mol

C#C[C:1](C)=[CH2:2].[OH2:3]>>C#C[C:1](C)([CH3:2])[OH:3]
broken O3-H4; formed C1-O3, C2-H4
barrier 57.6 ± 0.2 kcal/mol, reaction energy -11.7 ± 0.2 kcal/mol

CC(C#[CH:1])=[CH2:2].[OH2:3]>>CC(=C=[CH:1][OH:3])[CH3:2]
broken O3-H4; formed C1-O3, C2-H4
barrier 59.4 ± 0.2 kcal/mol, reaction energy -13.0 ± 0.2 kcal/mol

C#C[C:1](C)=[CH2:2].[OH2:3]>>C#C[CH:1](C)[CH2:2][OH:3]
broken O3-H4; formed C1-H4, C2-O3
barrier 60.0 ± 0.2 kcal/mol, reaction energy -9.8 ± 0.2 kcal/mol

CC(C#[CH:1])=[CH2:2].[OH2:3]>>CC(=C=[CH2:1])[CH2:2][OH:3]
broken O3-H4; formed C1-H4, C2-O3
barrier 62.3 ± 0.3 kcal/mol, reaction energy -10.7 ± 0.2 kcal/mol

N[C:2]#[CH:1].[OH2:3]>>N[C:2](=[CH2:1])[OH:3]
broken O3-H4; formed C1-H4, C2-O3
barrier 48.9 ± 0.3 kcal/mol, reaction energy -37.3 ± 0.3 kcal/mol

NC#[CH:1].[OH2:2]>>N[C][CH2:1][OH:2]
broken O2-H3; formed C1-O2, C1-H3
barrier 52.5 ± 0.3 kcal/mol, reaction energy 0.8 ± 0.3 kcal/mol

C#[C:1][NH2:2].[OH2:3]>>[CH-]=[C:1]([NH3+:2])[OH:3]
broken O3-H4; formed C1-O3, N2-H4
barrier 60.2 ± 0.3 kcal/mol, reaction energy 34.0 ± 0.3 kcal/mol

[CH:1]#[CH:2].[OH2:3]>>[CH2:1]=[CH:2][OH:3]
broken O3-H4; formed C1-H4, C2-O3
barrier 53.5 ± 0.2 kcal/mol, reaction energy -30.1 ± 0.2 kcal/mol

FC(F)(F)OC#[CH:1].[OH2:2]>>FC(F)(F)O/[C-]=[CH:1]/[OH2+:2]
formed C1-O2
barrier 41.1 ± 0.6 kcal/mol, reaction energy 40.0 ± 0.6 kcal/mol

FC(F)(F)O[C:2]#[CH:1].[OH2:3]>>FC(F)(F)O/[CH:2]=[CH:1]/[OH:3]
broken O3-H4; formed C1-O3, C2-H4
barrier 43.2 ± 0.6 kcal/mol, reaction energy -38.2 ± 0.6 kcal/mol

FC(F)(F)O[C:2]#[CH:1].[OH2:3]>>FC(F)(F)O[C:2](=[CH2:1])[OH:3]
broken O3-H4; formed C1-H4, C2-O3
barrier 44.0 ± 0.6 kcal/mol, reaction energy -44.4 ± 0.6 kcal/mol

C#[C:1][O:2]C(F)(F)F.[OH2:3]>>C#[C:1][OH:3].FC(F)(F)[OH:2]
broken C1-O2, O3-H4; formed C1-O3, O2-H4
barrier 60.1 ± 0.6 kcal/mol, reaction energy -5.6 ± 0.6 kcal/mol

CC[C:1]#[CH:2].[OH2:3]>>CC[C:1](=[CH2:2])[OH:3]
broken O3-H4; formed C1-O3, C2-H4
barrier 53.4 ± 0.2 kcal/mol, reaction energy -30.2 ± 0.2 kcal/mol

CC[C:1]#[CH:2].[OH2:3]>>CC/[CH:1]=[CH:2]/[OH:3]
broken O3-H4; formed C1-H4, C2-O3
barrier 57.5 ± 0.2 kcal/mol, reaction energy -26.1 ± 0.2 kcal/mol

Cl[C:1]#[CH:2].[OH2:3]>>Cl[C:1](=[CH2:2])[OH:3]
broken O3-H4; formed C1-O3, C2-H4
barrier 49.4 ± 0.3 kcal/mol, reaction energy -37.1 ± 0.3 kcal/mol

C#[C:1][Cl:2].[OH2:3]>>C#[C:1][OH:3].[ClH:2]
broken C1-Cl2, O3-H4; formed C1-O3, Cl2-H4
barrier 57.9 ± 0.4 kcal/mol, reaction energy 4.1 ± 0.3 kcal/mol

ClC#[CH:1].[OH2:2]>>ClC#[C:1][OH:2].[H:3][H:4]
broken C1-H3, O2-H4; formed C1-O2, H3-H4
barrier 92.4 ± 2.0 kcal/mol, reaction energy 31.1 ± 0.3 kcal/mol

Fc1ccc([C:1]#[CH:2])cc1.[OH2:3]>>Fc1ccc([C:1](=[CH2:2])[OH:3])cc1
broken O3-H4; formed C1-O3, C2-H4
barrier 53.5 ± 0.7 kcal/mol, reaction energy -29.4 ± 0.7 kcal/mol

Fc1ccc([C:1]#[CH:2])cc1.[OH2:3]>>Fc1ccc(/[CH:1]=[CH:2]/[OH:3])cc1
broken O3-H4; formed C1-H4, C2-O3
barrier 54.9 ± 0.7 kcal/mol, reaction energy -27.1 ± 0.7 kcal/mol

C#Cc1ccc(F)[cH:2][cH:1]1.[OH2:3]>>C#CC1=CC=C(F)[CH2:2][CH:1]1[OH:3]
broken O3-H4; formed C1-O3, C2-H4
barrier 70.0 ± 0.7 kcal/mol, reaction energy 19.1 ± 0.7 kcal/mol

C#Cc1ccc(F)[cH:2][cH:1]1.[OH2:3]>>C#CC1=CC=C(F)[CH:2]([OH:3])[CH2:1]1
broken O3-H4; formed C1-H4, C2-O3
barrier 74.2 ± 0.7 kcal/mol, reaction energy 20.5 ± 0.7 kcal/mol

C#C[c:1]1cc[c:2](F)cc1.[OH2:3]>>C#C[C@@:1]1([OH:3])C=C[C@@H:2](F)C=C1
broken O3-H4; formed C1-O3, C2-H4
barrier 82.0 ± 0.7 kcal/mol, reaction energy 29.7 ± 0.7 kcal/mol

C=CCC(=O)CCC(=[O:1])[CH2:2][C:3](=O)[OH:4]>>C=CCC(=O)CCC([OH:1])=[CH2:2].O=[C:3]=[O:4]
broken C2-C3, O4-H5; formed O1-H5
barrier 30.6 ± 0.5 kcal/mol, reaction energy 6.1 ± 0.5 kcal/mol

C=CCC([CH2:3]C[C:2](CC(=O)O)=[O:1])=[O:4]>>C=CCC1=[CH:3]C[C:2](CC(=O)O)([OH:1])[O:4]1
broken C3-H5; formed O1-H5, C2-O4
barrier 46.3 ± 0.6 kcal/mol, reaction energy 6.8 ± 0.5 kcal/mol

C=CCC(=O)CCC(=O)[CH2:1][C:2](=O)[OH:3]>>C=CCC(=O)CCC(=O)[CH3:1].O=[C:2]=[O:3]
broken C1-C2, O3-H4; formed C1-H4
barrier 74.6 ± 0.6 kcal/mol, reaction energy -7.0 ± 0.5 kcal/mol

O=C(O)CC(=O)CC[C:1](=[O:2])[CH2:3]C=[CH2:4]>>O=C(O)CC(=O)CC[CH:1]1[O:2][CH2:4]C=[CH:3]1
broken C3-H5; formed C1-H5, O2-C4
barrier 77.1 ± 2.1 kcal/mol, reaction energy 6.9 ± 0.5 kcal/mol